Isomers, calculated energies in kcal/mol (gas phase, electronic energies; best shapes found; ±0.6 kcal/mol)

N=C1CCC(Cl)C1=S < C[C@H]1[C@@H](Cl)[C@@]1(S)C#N < C=CC(Cl)C(S)=C=N < N=C1C[C@H]2[C@@H](Cl)[C@@]12S
0.0, 13.9, 31.2, 31.9

---

C[C@H]1NCO[C@]1(C)Br < C/C(Br)=C(/C)NCO < C=C(Br)C(C)NCO < C=CC(C)(Br)OCN
0.0, 14.0, 19.0, 19.5

---

N#CC(N)CC(=O)O < N#CC(N)C=C(O)O < N#CC1CC(O)(O)N1
0.0, 19.8, 25.3

---

C[C@H]1OC[C@H](CC=O)S1 < COC(C)S/C=C\C=O < COC(C)SC=C=CO
0.0, 17.1, 45.1

---

CN1C=C(C=O)CC1 < C=CN(C)/C=C/C=O < C=CN(C)C=C=CO < C#CC(O)C/C=N\C
0.0, 13.7, 42.1, 45.8

---

C/C(=N\C(C)C)NCF < C=C(CF)NNC(C)C < CC(C)N1NC1(C)CF < C[C-](CF)[N+](=N)C(C)C
0.0, 32.7, 37.0, 45.0